Easiest reactions found, calculated (gas phase, electronic energies; reactants and products apart; closed-shell steps only; ±0.02 eV)

reaction, reaction energy, barrier (eV)
CC(P)OC=O.O/C(S)=C(/F)Cl >> C[C@@H](P)O[C@@H](O)[C@](F)(Cl)C(=O)S  -0.89  0.80
CC(P)OC=O.O/C(S)=C(/F)Cl >> C[C@@H](P)O[C@H](O)[C@@](F)(Cl)C(O)=S  -0.72  0.91
CC(P)OC=O.O/C(S)=C(/F)Cl >> C[C@@H](P)O[C@H](O)O/C(S)=C(/F)Cl  0.15  1.34
CC(P)OC=O.O/C(S)=C(/F)Cl >> CC(O)P.O=CO/C(S)=C(/F)Cl  0.32  1.75
CC(P)OC=O.O/C(S)=C(/F)Cl >> C[C@@H](P)[C@@](F)(Cl)C(=O)S.O=CO  -1.34  1.89
CCN1CNC(=O)C1=O >> CCN1CN=C(O)C1=O  0.23  2.25
CCN1CNC(=O)C1=O >> CC[NH+]1CN=C([O-])C1=O  2.07  3.47
CCN1CNC(=O)C1=O >> CCN(C=O)CN=C=O  0.44  4.02
CCN1CNC(=O)C1=O >> CCN(C=N)C(=O)C=O  1.20  4.06
CCN1CNC(=O)C1=O >> CC/N=C/NC(=O)C=O  1.12  4.12
C/C=C(/CON)N=O >> C=C/C(CON)=N\O  -0.46  1.08
C/C=C(/CON)N=O >> CC1ON=C1CON  -0.12  1.63
CC(=O)OCc1ccccc1 >> C=C1C=CC=CC1OC(C)=O  1.31  2.51
CC(=O)OCc1ccccc1 >> C=C(O)OCc1ccccc1  1.15  3.22
CC(=O)OCc1ccccc1 >> C=C=O.OCc1ccccc1  1.77  3.30
CC(=O)OCc1ccccc1 >> C=C1OCC2(C=CC=CC2)O1  2.09  3.36
CC(=O)OCc1ccccc1 >> C[C@@]12OCC3=C[C@@H](C=C[C@@H]31)O2  2.91  3.44
CC(=O)OCc1ccccc1 >> C[C@@]1(O)OC=C2C=CC=C[C@H]21  1.56  3.52
CC(=O)OCc1ccccc1 >> C=C1OC[C@@H]2C=CC=C[C@H]2O1  2.37  4.11
CC(=O)OCc1ccccc1 >> C[C]O.O=Cc1ccccc1  3.37  4.36
CC(=O)OCc1ccccc1 >> CC(=O)OCC1=C=CC=CC1  3.29  4.73